Calculated reactions, lowest barriers found (gas phase, electronic energies; products apart; ±0.8 kcal/mol)

reaction, reaction energy, barrier (kcal/mol)
C[C@@]1(P)CCC(O)=N[C@@]1(F)Cl>>C[C@@]1(P)CCC(=O)N[C@@]1(F)Cl,-8,36
C[C@@]1(P)CCC(O)=N[C@@]1(F)Cl>>CC1(P)CC=C(O)N=C1Cl.F,22,53
C[C@@]1(P)CCC(O)=N[C@@]1(F)Cl>>C[C@@]12CCC(O)=N[C@]1(Cl)P2.F,16,61
C[C@@]1(P)CCC(O)=N[C@@]1(F)Cl>>C=C(P)CCC(O)/N=C(\F)Cl,37,90
C[C@@]1(P)CCC(O)=N[C@@]1(F)Cl>>CC[C@@](C)(P)[C@](F)(Cl)N=C=O,8,91